Calculated reactions, lowest barriers found (gas phase, no zero-point energy; products apart; closed-shell steps only; from a machine-learned potential)

reaction, reaction energy, barrier (kJ/mol)
C=C(C)NC(Cl)(Cl)C(C)F >> C=C(C)/N=C(\Cl)C(C)F.Cl  41 ± 3  105 ± 3
C=C(C)NC(Cl)(Cl)C(C)F >> C=C(C)N/C(Cl)=C(/C)F.Cl  71 ± 3  150 ± 3
C=C(C)NC(Cl)(Cl)C(C)F >> CC(C)=N/C(Cl)=C(/C)F.Cl  48 ± 3  257 ± 3
C=C(C)NC(Cl)(Cl)C(C)F >> CC(C)=NC(Cl)(Cl)C(C)F  -11 ± 3  263 ± 3
C=C(C)NC(Cl)(Cl)C(C)F >> C=C([CH2-])[NH2+]C(Cl)(Cl)C(C)F  290 ± 3  356 ± 3
C=C(C)NC(Cl)(Cl)C(C)F >> C[C@@H]1C[C@](C)(F)NC1(Cl)Cl  -102 ± 3  380 ± 3
CCCNC#C/N=C\O >> CCCNC=C=NC=O  -30 ± 3  122 ± 3
CCCNC#C/N=C\O >> C=CC.N=C=C/N=C\O  41 ± 3  202 ± 3
CCCNC#C/N=C\O >> C[C@@H]1CN[C][C@H]1/N=C\O  -51 ± 3  204 ± 3
CCCNC#C/N=C\O >> CCC/N=C/C=N/C=O  -113 ± 3  300 ± 3
CCCNC#C/N=C\O >> CCCN=C=C=NCO  66 ± 3  366 ± 3
CCSOC >> CC=S.CO  27 ± 2  236 ± 1
CCSOC >> [CH2-][S+](C)OC  136 ± 1  316 ± 2
CCSOC >> C1CS1.CO  30 ± 2  342 ± 9